Loss of ethane, calculated barrier and reaction energy (gas phase, no zero-point energy; products apart; closed-shell steps only)

(barrier, reaction energy; eV)
- CCC1NC(=S)OPO1 → CC.S=C1N=COPO1: 4.37 ± 0.03, 1.39 ± 0.03
- CCC(C)=C=C(O)CO → CC.CC#CC(=O)CO: 3.63 ± 0.02, 0.43 ± 0.02
- CCC(O)(OC)C1C=C1 → CC.COC(=O)C1C=C1: 3.45 ± 0.02, -0.20 ± 0.02
- CCO/C=C(/CCl)NOC → CC.CO/N=C(/C=O)CCl: 2.33 ± 0.09, -0.36 ± 0.03
- CCC(C)(P)CN → CC.CC(=P)CN: 3.77 ± 0.09, 0.79 ± 0.02
- CC[C@H](O)[C@@](C)(N)CCl → CC.CC(N)(C=O)CCl: 4.15 ± 0.03, 0.63 ± 0.03